Isomers, calculated energies in kcal/mol (electronic energies, gas phase; best shapes found; machine-learned potential, ±0.5 kcal/mol)

| isomer | energy |
|---|---|
| C=C(F)C(=O)/C=C\C | 0.0 |
| C=C/C=C(\O)C(=C)F | 5.2 |
| C=C[C@@H]1C[C@@H](F)C1=O | 8.5 |
| C=C(F)C(O)=C=CC | 22.6 |
| C=C[C@@H]1C(=O)[C@@]1(C)F | 28.2 |

| isomer | energy |
|---|---|
| CC1(O)C[O+]=[Si-]O1 | 0.0 |
| CC(=O)C/[O+]=[Si-]\O | 0.8 |
| C/[O+]=[Si-]\OC(C)=O | 1.7 |
| C=C(O)C/[O+]=[Si-]\O | 16.0 |
| CC1(O)[CH-][O+]=[SiH]O1 | 49.9 |